Isomers by computed energy, eV (gas phase, no zero-point energy; best shapes found; ±0.019 eV)

| isomer | energy |
|---|---|
| CCC[C@H](F)[C@H](N)CO | 0.00 |
| CC[C@H](F)[C@H](N)COC | 0.45 |
| CC[C-](F)C([NH3+])COC | 3.37 |

| isomer | energy |
|---|---|
| O=CCC(O)F | 0.00 |
| O/C=C\C(O)F | 0.32 |
| O/C=C/C(O)F | 0.42 |
| O[C@H]1C[C@H](F)O1 | 0.57 |

| isomer | energy |
|---|---|
| NC1=C(Br)C(=O)S1 | 0.00 |
| NC(=S)C(Br)=C=O | 0.04 |
| N=C(S)C(Br)=C=O | 0.73 |
| O=C/C(Br)=C1\NS1 | 1.80 |

| isomer | energy |
|---|---|
| O=CC1=C[C@H]2CC[C@@H]1C2 | 0.00 |
| C1=CC2=COCCC2C1 | 0.24 |
| O=C=C=CC1CCCC1 | 1.18 |
| O/C=C1\[C@H]2[C@H]3CC[C@@H]1[C@H]32 | 1.50 |